Calculated reactions, lowest barriers found (electronic energies, gas phase; products apart; ±2 kJ/mol)

Start: CC(O)[SiH2]C(=O)CBr
→ CC=O.OC(=[SiH2])CBr: reaction energy 181 kJ/mol; barrier 203 kJ/mol
→ C[C@H]1O[C@](O)(CBr)[SiH2]1: reaction energy 43 kJ/mol; barrier 205 kJ/mol
→ C[C@H](O)[Si@H]1O[C@@H]1CBr: reaction energy -17 kJ/mol; barrier 247 kJ/mol
→ CC(O)/[SiH]=C(\O)CBr: reaction energy 108 kJ/mol; barrier 262 kJ/mol
→ C[C@H]1O[Si@@H]1C(=O)CBr.[H][H]: reaction energy 94 kJ/mol; barrier 263 kJ/mol
→ C=C[SiH2]C(=O)CBr.O: reaction energy 48 kJ/mol; barrier 275 kJ/mol
→ CC(O)[SiH2]/C(O)=C\Br: reaction energy 37 kJ/mol; barrier 278 kJ/mol

---

Start: C=C[C@](N)(OCl)[C@@H](O)OC
→ C=CC(=N)C(O)OC.OCl: reaction energy 75 kJ/mol; barrier 159 kJ/mol
→ C=CC(=N)OCl.CO.[CH]O: reaction energy 386 kJ/mol; barrier 365 kJ/mol

---

Start: CC/C(C)=N/N=C=C=O
→ CC/C(C)=N\C(=O)C#N: reaction energy -259 kJ/mol; barrier 86 kJ/mol
→ C=C(CC)/N=N\C=C=O: reaction energy -34 kJ/mol; barrier 131 kJ/mol
→ CC1(/N=N\C=C=O)CC1: reaction energy -3 kJ/mol; barrier 200 kJ/mol
→ C/C=C(/C)NN=C=C=O: reaction energy -22 kJ/mol; barrier 282 kJ/mol